Calculated reactions, lowest barriers found (electronic energies, gas phase; relative to separate molecules; closed-shell steps only; from a machine-learned potential, ±4 kJ/mol)

# CC1SC=NS1.CON1C=CC1
* CO[C@H]1S[C@H](C)SN1[C@@H]1C=NC1, activation energy 179 kJ/mol; energy change -187 kJ/mol